Computed reactions and their energies (electronic energies, gas phase; relative to the pair in contact; products in contact; machine-learned potential, ±0.6 kcal/mol)

Start: N#Cc1ccc(C(F)(F)F)cc1.[C-]#N

| product | reaction energy (kcal/mol) |
|---|---|
| N#C[C-]1C=CC(C#N)(C(F)(F)F)C=C1 | -2.5 |
| N#CC1=C[CH-]C(C(F)(F)F)=CC1C#N | -2.2 |
| N#CC1=CC(C#N)C(C(F)(F)F)=C[CH-]1 | +0.5 |
| N#C/N=[C-]\c1ccc(C(F)(F)F)cc1 | +22.0 |

Start: N#Cc1cccs1.[C-]#N

| product | reaction energy (kcal/mol) |
|---|---|
| C#N.N#C[c-]1cc[c-][s+]1 | +12.1 |
| C#N.N#Cc1[c-]ccs1 | +20.3 |
| N#CC1(C#N)C=C[CH-]S1 | +29.4 |
| N#C/N=[C-]\c1cccs1 | +31.4 |

Start: N#CC1CC1.[CH2-]C#N

| product | reaction energy (kcal/mol) |
|---|---|
| CC#N.N#C[C-]1CC1 | +7.3 |
| CC#N.N#CC1[CH-]C1 | +19.4 |
| [CH2-]CC(C#N)CC#N | +7.6 |
| N#CC/N=[C-]\C1CC1 | +25.4 |
| N#C[CH-]CCCC#N | -20.5 |
| N#CCC1CC1.[C-]#N | -12.2 |